Loss of formaldehyde, calculated (gas phase, no zero-point energy; reactants and products apart; closed-shell steps only; machine-learned potential)

reaction energy in kcal/mol
CCSC(=C=C=NOC)N=O → C=O.CCS/C(=C/C#N)N=O: -52.3 ± 0.8
C=CC(CC)(CO)C(=C)F → C=CC(CC)C(=C)F.C=O: +18.3 ± 0.7
CC(=O)O.COOC → C=O.CC(=O)O.CO: -43.4 ± 0.3
CC/C(=C/O)C(C)OC → C/C=C(\CC)CO.C=O: +17.8 ± 0.4
CC1=NOCC1O → C=O.CC1=NC1O: +23.5 ± 0.5
CCB(N)OCF → C=O.CCB(N)F: +8.2 ± 0.5
C[C@@H]1NC[C@H](OCO)N1 → C=O.C[C@@H]1NC[C@H](O)N1: +17.5 ± 0.6
COC12CCSCC1=N2 → C1CC2=C(CS1)N2.C=O: +50.7 ± 0.6
CCOOC → C=O.CCO: -43.4 ± 0.2
C[C@@H](OCO)[C@@H](Br)OO → C=O.C[C@@H](O)[C@@H](Br)OO: +17.6 ± 0.6